Lowest calculated barriers found (electronic energies, gas phase; reactants and products apart; closed-shell steps only)

**S[C@H]1C[C@]1(S)C1CC1**
1. S=C(CCS)C1CC1; energy change -0.62 ± 0.02 eV, barrier 2.39 ± 0.02 eV
2. S=CCC(S)C1CC1; energy change -0.32 ± 0.02 eV, barrier 2.44 ± 0.02 eV
3. CC(S)(C=S)C1CC1; energy change -0.40 ± 0.02 eV, barrier 2.51 ± 0.02 eV

**OC[Si@H]1C[C@H]1O**
1. OC[SiH-]CC=[OH+]; energy change +0.56 ± 0.02 eV, barrier 1.80 ± 0.09 eV  (ring opening)
2. OCC[SiH]1CO1; energy change -1.18 ± 0.02 eV, barrier 1.99 ± 0.02 eV
3. C[SiH](C=O)CO; energy change -0.97 ± 0.02 eV, barrier 2.15 ± 0.09 eV

**CC1=NCCO1.CP(S)CC=S**
1. CP(S)C[C@H](S)[C@@]1(C)N=CCO1; energy change -0.64 ± 0.04 eV, barrier 1.34 ± 0.04 eV  (addition)
2. C=CSC1(C)NCCO1.CP=S; energy change +0.62 ± 0.04 eV, barrier 1.48 ± 0.04 eV
3. C=C1OCCN1SCCP(C)S; energy change +0.10 ± 0.04 eV, barrier 1.51 ± 0.04 eV  (addition)
4. CC(=O)N1CCSC1CP(C)S; energy change -1.56 ± 0.04 eV, barrier 2.32 ± 0.04 eV

**CC#CC=C=C(N)OC**
1. CC#C/C=C\C(=N)OC; energy change -1.29 ± 0.03 eV, barrier 1.93 ± 0.03 eV  ([1,3] hydrogen shift)
2. C.CC#CC#CC(N)=O; energy change -0.78 ± 0.03 eV, barrier 2.59 ± 0.09 eV  (loss of methane)
3. CC#CC=C=C=N.CO; energy change +1.05 ± 0.03 eV, barrier 2.67 ± 0.03 eV  (loss of methanol)
4. COC(C)=C=CC#CN; energy change +0.20 ± 0.03 eV, barrier 3.41 ± 0.09 eV  ([1,5] shift of a group)

**CC(=O)S.PC(=S)C1=CN1**
1. CC(=S)O[C@H]1N[C@@H]1C(P)=S; energy change -2.13 ± 0.03 eV, barrier 0.37 ± 0.03 eV  (addition)
2. CC(=S)OC(P)(S)C1=CN1; energy change -0.01 ± 0.03 eV, barrier 0.91 ± 0.03 eV  (addition)

**C/C=C(\CC)C(C)(C)CS**
1. C=S.CCC(CC)=C(C)C; energy change +1.18 ± 0.03 eV, barrier 1.68 ± 0.03 eV
2. CCC1(CC)SCC1(C)C; energy change -0.22 ± 0.03 eV, barrier 2.24 ± 0.09 eV
3. C/C=C(\CC)C(C)C.C=S; energy change +1.21 ± 0.03 eV, barrier 3.39 ± 0.03 eV
4. C.C=CC(=C)C(C)(C)CS; energy change +0.95 ± 0.03 eV, barrier 3.54 ± 0.09 eV  (loss of methane)

**CCC=C=CO.CN1C=C1N=O**
1. CC/C=C(/C=O)C1/C(=N\O)N1C; energy change -4.33 ± 0.04 eV, barrier -0.01 ± 0.04 eV  (addition)

**COCO/C=C1/CCC1=O**
1. COCOC1=C(C=O)CC1; energy change +0.14 ± 0.02 eV, barrier 1.69 ± 0.02 eV  ([1,5] shift of a group)
2. CO[C@H]1O[C@H]1C1=C(O)CC1; energy change +0.53 ± 0.02 eV, barrier 2.93 ± 0.09 eV
3. C=O.CC1(C=O)CCC1=O; energy change -0.18 ± 0.02 eV, barrier 2.95 ± 0.02 eV  (loss of formaldehyde)
4. C=C1CCC1=O.COC=O; energy change -0.35 ± 0.02 eV, barrier 3.04 ± 0.02 eV
5. COCO/C=C/CC=C=O; energy change +0.26 ± 0.02 eV, barrier 3.48 ± 0.02 eV
6. O=C1CC[C@H]1[C@@H]1COCO1; energy change -0.73 ± 0.02 eV, barrier 3.66 ± 0.02 eV

**CCC1(CBr)NO1**
1. CCNC(=O)CBr; energy change -2.65 ± 0.02 eV, barrier 1.75 ± 0.09 eV
2. CC/C(CBr)=[NH+]/[O-]; energy change -0.25 ± 0.02 eV, barrier 1.99 ± 0.02 eV  (ring opening)
3. C/C=C(\CBr)NO; energy change -0.13 ± 0.02 eV, barrier 2.96 ± 0.02 eV

**C=C=C=C(C)Cl.CSC(=S)N1NO1**
1. CS[C@]1(N2NO2)CC#C[C@@](C)(Cl)S1; energy change -0.12 ± 0.04 eV, barrier 1.19 ± 0.04 eV  ([4+2] cycloaddition)

**C[C@H]([C@H](N)O)[C@H](C)F**
1. C[C@H](F)[C@H](C)C=O.N; energy change +0.45 ± 0.02 eV, barrier 1.78 ± 0.02 eV  (loss of ammonia)
2. C[C@H](F)[C@H](C)C=N.O; energy change +0.54 ± 0.02 eV, barrier 2.45 ± 0.02 eV  (loss of water)
3. C/C=C(\C)C(N)O.F; energy change +0.61 ± 0.02 eV, barrier 2.60 ± 0.02 eV  (loss of hydrogen fluoride)
4. C/C(=C\O)C(C)F.N; energy change +0.74 ± 0.02 eV, barrier 3.21 ± 0.02 eV  (loss of ammonia)
5. CCC(C)F.N=CO; energy change +0.43 ± 0.02 eV, barrier 4.25 ± 0.02 eV

**CC[C@@]1(C(N)=O)C[C@@H](C)C1**
1. CC[C@@]1(C(=N)O)C[C@@H](C)C1; energy change +0.47 ± 0.03 eV, barrier 1.94 ± 0.03 eV  ([1,3] hydrogen shift)
2. CC[C@@H]1C[C@H](C)C1.N=C=O; energy change +0.77 ± 0.03 eV, barrier 3.73 ± 0.03 eV  (loss of isocyanic acid)
3. C=CCC(C)(CC)C(N)=O; energy change -0.06 ± 0.03 eV, barrier 4.22 ± 0.03 eV